Addition, calculated (electronic energies, gas phase; relative to separate molecules; closed-shell steps only; from a machine-learned potential)

reaction energy, barrier in kJ/mol
- C=CS.CP(C)C → C=CS[PH](C)(C)C: 43 ± 2, 66 ± 2
- Br.C=Cc1cccs1 → BrC/C=C1\CC=CS1: 0 ± 3, 101 ± 2
- C=Cc1cccs1.Cl → C=CC1=CC(Cl)CS1: 2 ± 2, 142 ± 2
- C=Cc1ccc(C(F)(F)F)cc1.O=[O+][O-] → OOO/C=C\c1ccc(C(F)(F)F)cc1: -190 ± 4, 144 ± 9
- C=CCC.C=CO → C/C=C\CC(C)O: -108 ± 1, 160 ± 1
- C=CC(Br)=C=O.CCSN[SiH3] → CCSN[SiH2]C/C=C(\Br)C=O: -169 ± 3, 185 ± 3
- C=Cc1ccc(N)cc1.CNC → CN(C)CCc1ccc(N)cc1: -75 ± 4, 193 ± 4
- C=CCc1ccccc1.CCO → CCOC(C)Cc1ccccc1: -83 ± 2, 216 ± 2
- C=C.CN(C)C → CCCN(C)C: -110 ± 2, 236 ± 2
- C=CCc1ccccc1.F → C=CC[C@@H]1C=CC=C[C@H]1F: 97 ± 3, 267 ± 3